Isomers, calculated energies in kcal/mol (gas phase, electronic energies; best shapes found; from a machine-learned potential, ±0.8 kcal/mol)

C#C[C@@]1([SiH3])NC[C@@](C)(S)C1=C  0.0
C#CC([SiH3])(N=C)/C(C)=C(\C)S  15.6
C=N[C@@]1([SiH3])C(=C)[C@]1(C)C(=C)S  16.5
C#C[C@@]1([SiH3])N(C)[C@@]1(C)C(C)=S  23.0